Calculated reactions, lowest barriers found (gas phase, no zero-point energy; products apart; closed-shell steps only; ±0.8 kcal/mol)

Start: N#CCCC(C=O)Oc1ccccc1
1. N#CCC[C@H]1OC2=C[C@@H]3C=C[C@H]2[C@H]1O3; activation energy 63.7 kcal/mol, ΔE 54.7 kcal/mol

---

Start: CS(=O)(=O)C(C=O)CC(F)F
1. CS(=O)(=O)/C(=C\O)CC(F)F; activation energy 52.5 kcal/mol, ΔE -0.9 kcal/mol
2. CS(=O)(O)=C(C=O)CC(F)F; activation energy 55.6 kcal/mol, ΔE 28.2 kcal/mol
3. C=S1(=O)OC(O)C1CC(F)F; activation energy 61.4 kcal/mol, ΔE 50.8 kcal/mol
4. C=S(=O)(O)C(C=O)CC(F)F; activation energy 63.4 kcal/mol, ΔE 45.7 kcal/mol
5. CS(=O)(=O)/C(=C/O)CC(F)F; activation energy 66.6 kcal/mol, ΔE 1.6 kcal/mol
6. C=C(F)F.CS(=O)(=O)/C=C/O; activation energy 76.1 kcal/mol, ΔE 35.0 kcal/mol